Easiest reactions found, calculated (gas phase, electronic energies; reactants and products apart; closed-shell steps only; from a machine-learned potential, ±3 kJ/mol)

reactant: C/C=C/C(S)(Cl)CNC
product: C/C=C/C(=S)CNC.Cl
barrier: 125 kJ/mol
reaction energy: 39 kJ/mol

* * *

reactant: C=COC.CN(C)CO[N+](=O)[O-]
product: COC1CON(OCN(C)C)O1
barrier: 134 kJ/mol
reaction energy: -37 kJ/mol

* * *

reactant: C#CCOC(N)CCF
product: C=C=C.NC(=O)CCF
barrier: 198 kJ/mol
reaction energy: -67 kJ/mol

reactant: C#CCOC(N)CCF
product: C#CCO.N=CCCF
barrier: 225 kJ/mol
reaction energy: 72 kJ/mol

reactant: C#CCOC(N)CCF
product: C#CCOC(N)C=C.F
barrier: 274 kJ/mol
reaction energy: 64 kJ/mol

reactant: C#CCOC(N)CCF
product: C=C1COC(CCF)N1
barrier: 352 kJ/mol
reaction energy: -124 kJ/mol

* * *

reactant: C=C1OCC1F.CN[Si]1(C)CN1
product: C=C1CN[Si@](C)(NC)OC[C@@H]1F
barrier: 126 kJ/mol
reaction energy: -422 kJ/mol

* * *

reactant: CC(Cl)C1=C(F)CC1
product: C=C(F)C(=C)C(C)Cl
barrier: 154 kJ/mol
reaction energy: -28 kJ/mol

reactant: CC(Cl)C1=C(F)CC1
product: C/C=C1\CC=C1F.Cl
barrier: 204 kJ/mol
reaction energy: 82 kJ/mol

reactant: CC(Cl)C1=C(F)CC1
product: C=CC1=C(F)CC1.Cl
barrier: 208 kJ/mol
reaction energy: 69 kJ/mol

reactant: CC(Cl)C1=C(F)CC1
product: C=C(F)/C(=C/C)CCl
barrier: 296 kJ/mol
reaction energy: -29 kJ/mol

* * *

reactant: CNC(=C=S)S[SiH2]N
product: CNC(=S)C(=S)[SiH2]N
barrier: 86 kJ/mol
reaction energy: -51 kJ/mol

reactant: CNC(=C=S)S[SiH2]N
product: C=[NH+]/C(=C/[S-])S[SiH2]N
barrier: 147 kJ/mol
reaction energy: 22 kJ/mol

reactant: CNC(=C=S)S[SiH2]N
product: C=N.N[SiH2]SC#CS
barrier: 227 kJ/mol
reaction energy: 123 kJ/mol

* * *

reactant: CC(C)(C)C(C#N)CCC(=O)O
product: CCC(C#N)C(C)(C)C.O=C=O
barrier: 319 kJ/mol
reaction energy: -21 kJ/mol

reactant: CC(C)(C)C(C#N)CCC(=O)O
product: CC(C)(C)C(C#N)CC=C(O)O
barrier: 322 kJ/mol
reaction energy: 105 kJ/mol

reactant: CC(C)(C)C(C#N)CCC(=O)O
product: CC(C)(C)[C@H]1[C]N[C@@H](C(=O)O)C1
barrier: 333 kJ/mol
reaction energy: 168 kJ/mol

reactant: CC(C)(C)C(C#N)CCC(=O)O
product: C.CC(C)=C(C#N)CCC(=O)O
barrier: 449 kJ/mol
reaction energy: 65 kJ/mol

* * *

reactant: C#CCCO[N+](=O)[O-].[N-]=[N+]=N
product: O=[N+]([O-])OCCc1c[nH]nn1
barrier: 90 kJ/mol
reaction energy: -276 kJ/mol

reactant: C#CCCO[N+](=O)[O-].[N-]=[N+]=N
product: O=[N+]([O-])OCCc1cnn[nH]1
barrier: 90 kJ/mol
reaction energy: -265 kJ/mol